Isomers, calculated energies in kcal/mol (gas phase, electronic energies; best shapes found; from a machine-learned potential, ±0.4 kcal/mol)

isomer,energy
C=C(F)C(=S)Cl,0.0
FC1=C(Cl)SC1,7.2
FC(=C=S)CCl,14.2
FC1(Cl)CC1=S,26.3
F[C@@]12C[C@]1(Cl)S2,39.3